Loss of formaldehyde, calculated (gas phase, no zero-point energy; products apart, ions in contact; closed-shell steps only; ±3 kJ/mol)

barrier, reaction energy in kJ/mol
[BH3-]C(C)(C#[O+])COC → BC(C)(C)C=O.C=O: 203, -18
CCC(C)(COC)CPN → C=O.CCC(C)(C)CPN: 372, 39
CNC1CCC=C1CO → C=O.CNC1C=CCC1: 388, 93
CSC(=O)C(=C=O)CO → C=O.CSC(=O)C=C=O: 303, 88
C=C(CO)C(=O)/N=C(/C)N → C=C=C(O)/N=C(/C)N.C=O: 260, 247
CO[C@H](C(F)=C=O)[C@H](O)[SiH3] → C=O.O=C/C(F)=C/C(O)[SiH3]: 200, -19
CCOC(C)(CCO)OC → C=O.CCOC(C)(C)OC: 410, 85
CC[C@]1(C)N[C@H]1OCO → C=O.CCC(C)(N)C=O: 160, -8
COC=C=C1CC2[OH+][BH-]2CO1 → C#CC1CC2[OH+][BH-]2CO1.C=O: 231, 57
CCOC(C)N(C)C=O → C=O.CCO/C(C)=N/C: 335, 131
CO[C@H](C(F)=C=O)[C@H](O)[SiH3] → C=O.O=C/C(F)=C\C(O)[SiH3]: 184, -19
C=N/C=C\COC → C=CCN=C.C=O: 219, 55
COCC(O)=C=N → C=C(O)C=N.C=O: 208, -53
COCO/C(C)=[NH+]\S → C=O.CO/C(C)=[NH+]\S: 270, 12